Lowest calculated barriers found (gas phase, electronic energies; products apart; closed-shell steps only; machine-learned potential, ±3 kJ/mol)

product, barrier, reaction energy (kJ/mol)

# CCC(Cl)(Cl)C(C)(C)F
C/C=C(\Cl)C(C)(C)F.Cl	234	58
C=C(C)C(Cl)(Cl)CC.F	254	69
CC(C)(F)C(C)(Cl)CCl	342	-8
C=C(C)F.CCC(Cl)Cl	442	105

* * *

# CN/C(CBr)=C(/O)C(C)=C=N
C/N=C(CBr)/C(O)=C(/C)C=N	103	-67
C/N=C(CBr)\C(O)=C(\C)C=N	142	-64
CC(=N)/C(C)=C(/O)C(=N)CBr	234	-104

* * *

# F[C@H]1OCCC[C@@H]1Cl
ClC1=COCCC1.F	249	77
Cl.FC1C=CCCO1	271	79
Cl.FC1=CCCCO1	302	81
F[C@@H]1C[C@@H](Cl)CCO1	317	-8
C=CC[C@H](Cl)[C@H](O)F	345	51
OCCC/C(Cl)=C/F	386	95
FCC1(Cl)CCCO1	507	24